Calculated relative energies of isomers, kcal/mol (gas phase, electronic energies; best shapes found; from a machine-learned potential)

| isomer | energy |
|---|---|
| COC1=C(F)C(C)(Br)C1 | 0.0 |
| C=C(C)/C(F)=C(/Br)OC | 0.2 ± 0.6 |
| COC1(Br)CC(C)=C1F | 0.4 ± 0.6 |

| isomer | energy |
|---|---|
| CC(=O)C1CO1 | 0.0 |
| O=CCC1CO1 | 6.4 ± 0.2 |
| OC/C=C1/CO1 | 24.4 ± 0.2 |
| C1O[C@@H]1[C@H]1CO1 | 28.7 ± 0.2 |
| OC[C@@H]1[C@H]2O[C@@H]12 | 51.8 ± 0.2 |
| OCC1[C@@H]2O[C@@H]12 | 51.8 ± 0.2 |

| isomer | energy |
|---|---|
| N#C/N=C1\CCC(=O)O1 | 0.0 |
| N#CC1=NOC(=O)CC1 | 37.2 ± 0.6 |
| N#CC1=NOC(O)=CC1 | 54.0 ± 0.6 |
| N#C/C(=C/CC=O)N=O | 79.0 ± 0.6 |

| isomer | energy |
|---|---|
| CCC(O)C1=NC=CC1 | 0.0 |
| CC[C@@H](O)[C@H]1C=CC=N1 | 1.1 ± 0.6 |
| CC[C@@H](O)[C@@H]1C=CC=N1 | 1.8 ± 0.6 |
| CCC(O)C1=CCC=N1 | 2.2 ± 0.6 |
| CC/C(O)=C1/CC=CN1 | 8.6 ± 0.6 |
| C[C@@H]1[C@@H](O)[C@]12CCC=N2 | 13.9 ± 0.6 |